Isomers, calculated energies in kcal/mol (gas phase, electronic energies; best shapes found; ±0.5 kcal/mol)

isomer,energy
NC1=C=[NH+][BH2-]O1,0
[BH3-][N+]#CC(N)=O,14
NC(=O)C1=[NH+][BH2-]1,16
[BH3-][N+]#CC(=N)O,26

isomer,energy
O=C(O)CCC(=O)O,0
O=C(O)CC(=O)CO,22
O=CC(O)CC(=O)O,24
O=C(O)/C=C\C(O)O,30
O=C(O)C[C@H]1O[C@H]1O,40
OC1(O)C[C@H]2O[C@H]2O1,51
OC(O)=C[C@H]1O[C@H]1O,58

isomer,energy
C#CC(=O)C[N+](=O)[O-],0
C#CC(C=O)ON=O,5
C#C[C@H]1O[C@H]1[N+](=O)[O-],24
C#CC1O/C1=[N+](\[O-])O,56

isomer,energy
Nc1ccc(C(=O)CBr)cc1,0
Nc1ccc([C@H]2O[C@H]2Br)cc1,28
NC12C=CC(=CC(Br)O1)C=C2,90
NC1=C=CC([C@H]2O[C@H]2Br)=CC1,99

isomer,energy
C/C(=[NH+]\[S-])C(O)=S,0
CC1(C(=O)S)NS1,8
CC1(C(O)=S)NS1,9
CC1=NSC1(O)S,19

isomer,energy
O=C(CBr)Cc1ccccc1,0
O=CC(Br)Cc1ccccc1,4
Br[C@H]1O[C@@H]1Cc1ccccc1,25
C=C1C=CC=C[C@H]1[C@@H](Br)C=O,36